Easiest reactions found, calculated (gas phase, electronic energies; relative to separate molecules; ±0.8 kcal/mol)

# C=COCBr.CC1=CC1(F)S
→ CC1=C[C@]1(F)S[C@@H](C)OCBr: barrier 37 kcal/mol, ΔE -28 kcal/mol  (addition)
→ C=C1[C@H]([C@@H](C)OCBr)[C@@]1(F)S: barrier 38 kcal/mol, ΔE -28 kcal/mol  (addition)
→ C=C1[C@H]([C@H](C)OCBr)[C@@]1(F)S: barrier 42 kcal/mol, ΔE -29 kcal/mol  (addition)